Easiest reactions found, calculated (gas phase, electronic energies; relative to separate molecules; products apart, ions in contact; closed-shell steps only; machine-learned potential)

CC1(Br)C=C1N(P)N=C=S

| product | barrier (kcal/mol) | reaction energy (kcal/mol) | kind |
|---|---|---|---|
| C[C@@]1(Br)/C(=N\P)[C@@H]1SC#N | 24.6 ± 0.7 | -29.5 ± 0.7 | [3,3] sigmatropic shift |
| C/C(Br)=C\C#[N+]P.N#C[S-] | 34.7 ± 0.7 | -33.2 ± 0.7 |  |


[BH3-]/[O+]=C/C#C

| product | barrier (kcal/mol) | reaction energy (kcal/mol) | kind |
|---|---|---|---|
| BOCC#C | 15.9 ± 0.3 | -40.5 ± 0.3 | [1,3] hydrogen shift |
| [BH3-][O+]=C1C=C1 | 79.5 ± 0.4 | 3.7 ± 0.3 |  |


NC/N=C(/S)Cl.NCC=C=S

| product | barrier (kcal/mol) | reaction energy (kcal/mol) | kind |
|---|---|---|---|
| NC/C=C(\S)S/C(Cl)=N/CN | 25.8 ± 0.8 | -22.8 ± 0.8 | addition |
| NC/C=C\SN(CN)C(=S)Cl | 28.1 ± 0.8 | -20.2 ± 0.8 | addition |
| N/C=N/C(S)(Cl)/C(S)=C/CN | 33.2 ± 0.8 | -29.7 ± 0.8 | addition |


C[C@@H](N)[C@@]1(C)CCCS1

| product | barrier (kcal/mol) | reaction energy (kcal/mol) | kind |
|---|---|---|---|
| C=CC1(C)CCCS1.N | 72.5 ± 0.6 | 17.9 ± 0.6 | loss of ammonia |
| C=CC[C@@](C)(S)[C@@H](C)N | 79.4 ± 2.1 | 21.1 ± 0.6 |  |
| C[C@@H](N)[C@H]1CCCSC1 | 94.4 ± 0.6 | 1.6 ± 0.6 |  |
| CC1CCCS1.CC=N | 101.9 ± 0.7 | 20.1 ± 0.6 |  |


C[C@@H](N)[C@](C)(N)N=S

| product | barrier (kcal/mol) | reaction energy (kcal/mol) | kind |
|---|---|---|---|
| C/C(N)=N\S.CC=N | 14.2 ± 2.1 | -3.4 ± 2.1 |  |
| C[C@H]1NSN[C@@]1(C)N | 38.0 ± 2.1 | -16.6 ± 2.1 |  |


C/C=C(\S)C(C)(C)CF

| product | barrier (kcal/mol) | reaction energy (kcal/mol) | kind |
|---|---|---|---|
| CCC(=S)C(C)(C)CF | 48.2 ± 0.6 | -2.4 ± 0.6 |  |
| C=C(C)/C(S)=C/C.CF | 91.3 ± 2.1 | 23.0 ± 0.6 | loss of fluoromethane |
| C/C(S)=C/C(C)(C)CF | 106.2 ± 0.7 | 0.2 ± 0.6 |  |
| C/C=C(\S)CC(C)CF | 132.7 ± 0.7 | -1.0 ± 0.6 |  |


C[C@@H]1[C@@H](O)CCN1O

| product | barrier (kcal/mol) | reaction energy (kcal/mol) | kind |
|---|---|---|---|
| C[C@H]1N=CC[C@@H]1O.O | 56.6 ± 0.6 | -26.3 ± 0.6 | loss of water |
| CC[C@H](O)[C@@H](C)N=O | 98.2 ± 0.6 | 14.1 ± 0.6 |  |
| CCC(O)CCN=O | 100.3 ± 0.6 | 16.1 ± 0.6 |  |


CC(F)(CN)CC(=C=O)NS

| product | barrier (kcal/mol) | reaction energy (kcal/mol) | kind |
|---|---|---|---|
| C[C@@](F)(CN)C[C@H](C#[O+])N[S-] | 46.3 ± 0.8 | 25.6 ± 2.1 | [1,3] hydrogen shift |
| C[C@@](F)(CN)C[C@H]1NSC1=O | 47.6 ± 0.8 | -19.5 ± 0.8 |  |
| CC(F)(CN)C/C(C=O)=N\S | 58.3 ± 2.2 | -15.9 ± 0.8 | [1,3] hydrogen shift |
| C/C(=C\N)CC(=C=O)NS.F | 59.9 ± 0.8 | 13.9 ± 0.8 | loss of hydrogen fluoride |
| C=C(CN)CC(=C=O)NS.F | 60.0 ± 0.8 | 19.6 ± 0.8 | loss of hydrogen fluoride |
| C=N.CC(F)CC(=C=O)NS | 112.2 ± 0.8 | 27.6 ± 0.8 |  |